Loss of ethane, calculated reaction energy (electronic energies, gas phase; products apart; closed-shell steps only; machine-learned potential, ±0.6 kcal/mol)

(reaction energy; kcal/mol)
C/C=N/[SiH](C)CC → C=[SiH]/N=C/C.CC: +53.7
CC[C@@H](O)[C@H](N)CCS → CC.NC(C=O)CCS: +14.6
CC[C@@H]1N=CC[C@@H](C)C1(C)C → CC.CC1C=CN=CC1(C)C: +20.6
C/C=C\[Si](Cl)(CC)OC → C=C/C=[Si](\Cl)OC.CC: +58.0
C/C=C(\OCC)C(N)(N)CC → C/C=C(\OCC)C(=N)N.CC: +5.7
CCC(=S)/C=C\O → CC.O=CC=C=S: +28.7
CCC1(CC)CC(C)N1C → C/C=C1/CC(C)N1C.CC: +20.6